Calculated reactions (gas phase, electronic energies; closed-shell steps only; machine-learned potential)

Start: C[SiH2]/C(CCBr)=C(\C)F
- Br.C=C/C([SiH2]C)=C(/C)F: Ea = 56.9 ± 0.7 kcal/mol  (loss of hydrogen bromide)
- C[SiH2]/C(=C(\C)F)C(C)Br: Ea = 63.0 ± 0.7 kcal/mol
- C=C=C(CCBr)[SiH2]C.F: Ea = 65.8 ± 0.6 kcal/mol  (loss of hydrogen fluoride)
- C.C=C(F)C(=[SiH2])CCBr: Ea = 78.7 ± 0.6 kcal/mol  (loss of methane)


Start: CC(=O)NCN(C)/C=C/N
- C/C(O)=N\CN(C)/C=C/N: Ea = 48.0 ± 0.7 kcal/mol  ([1,3] hydrogen shift)
- CC1=NCN(C)CC(N)O1: Ea = 52.6 ± 0.7 kcal/mol
- C/N=C/C=N.CNC(C)=O: Ea = 58.1 ± 2.1 kcal/mol
- C/N=C\CN.C=NC(C)=O: Ea = 59.6 ± 0.7 kcal/mol
- CC(=O)NCN(C)/[C-]=C/[NH3+]: Ea = 65.5 ± 0.7 kcal/mol  ([1,3] hydrogen shift)
- CC(=O)NCN(C)CC=N: Ea = 67.8 ± 0.7 kcal/mol  ([1,3] hydrogen shift)
- C.CN(/C=C/N)CN=C=O: Ea = 86.8 ± 0.7 kcal/mol  (loss of methane)